Loss of carbon dioxide, calculated (electronic energies, gas phase; products apart; closed-shell steps only; from a machine-learned potential, ±0.4 kcal/mol)

reaction energy, barrier in kcal/mol
O=C(O)CC(=O)Cc1ccco1>>C=C(O)Cc1ccco1.O=C=O  5.1  28.6
C=C1[C@@H](C(=O)O)OO[C@H]1O>>CC1=COOC1O.O=C=O  -13.2  47.1
C#CCCC(=O)CCC(=O)O>>C#CCCC(=O)CC.O=C=O  -5.2  75.1
O=C(O)CC(=O)CCl>>C=C(O)CCl.O=C=O  3.2  29.8
CC(C)CC(=O)CC(=O)O>>CC(=O)CC(C)C.O=C=O  -7.4  76.2
C=C=CC(O)C(=O)O>>C=C=CCO.O=C=O  -4.3  81.1